Easiest reactions found, calculated (gas phase, electronic energies; products apart; closed-shell steps only; machine-learned potential)

**C[C@@H]1[C@@H](N)[C@@]1(C)NO**

| product | barrier (kcal/mol) | reaction energy (kcal/mol) | kind |
|---|---|---|---|
| CC(=N)[C@H](N)[C@@H](C)O | 49.3 ± 2.1 | -48.6 ± 0.6 |  |

**NC#CC1OCN1N**

| product | barrier (kcal/mol) | reaction energy (kcal/mol) | kind |
|---|---|---|---|
| C=O.NC#C/C=N/N | 38.9 ± 0.6 | -3.4 ± 0.6 | retro-[2+2] cycloaddition |
| C=NN.NC#CC=O | 42.3 ± 0.6 | -7.6 ± 0.6 | retro-[2+2] cycloaddition |
| N=C=C=COCNN | 47.2 ± 0.6 | -7.3 ± 0.6 |  |
| NC=C=CN(N)C=O | 49.3 ± 0.6 | -42.5 ± 0.6 |  |
| NC1=[C-]C2OC[N+]12N | 49.9 ± 0.6 | 46.3 ± 0.6 | ring closure (ring of 4) |
| N=C=CC1OCN1N | 73.8 ± 0.6 | -15.2 ± 0.6 |  |